Loss of methanol: 6 computed examples (gas phase, no zero-point energy; products apart; closed-shell steps only; from a machine-learned potential, ±3 kJ/mol)

barrier, reaction energy in kJ/mol
COC(O)(C=S)OCON → CO.NOCOC(=O)C=S: 187, +21
CCN(C)C(N)(F)OC → CCN(C)C(=N)F.CO: 206, +49
CC[C@H](C)P[C@H](C)OC → C/C=P\C(C)CC.CO: 226, +60
COC(C=C=O)PN → CO.NPC=C=C=O: 250, +116
COC(=N)CC(C)O → CC1CC(=N)O1.CO: 292, +111
COC(C)(Cl)SS → C=C(Cl)SS.CO: 324, +103